Computed reactions, easiest found (gas phase, electronic energies; relative to the pair in contact; products in contact; ±0.6 kcal/mol)

{"reactant": "CS(=O)(=O)CN=C=S.[Br-]", "reactions_kcal_mol": [{"product": "CS(=O)(=O)CBr.N#C[S-]", "reaction_energy": 14, "barrier": 37, "type": "substitution at carbon"}, {"product": "CBr.O=S([O-])CN=C=S", "reaction_energy": 22, "barrier": 38, "type": "substitution at carbon"}, {"product": "CS(=O)(O)=CN=C=S.[Br-]", "reaction_energy": 32, "barrier": 39, "type": "hydrogen shift, carried by another molecule"}, {"product": "CS(=O)[O-].S=C=NCBr", "reaction_energy": 27, "barrier": 42, "type": "substitution at carbon"}, {"product": "O=S1(=O)CN=C(S)C1.[Br-]", "reaction_energy": -1, "barrier": 51}]}

{"reactant": "O=[N+]([O-])c1ccc(CN=C=S)cc1.[Br-]", "reactions_kcal_mol": [{"product": "O=N[O-].S=C=NCc1ccc(Br)cc1", "reaction_energy": 21, "barrier": 50, "type": "substitution at carbon"}]}

{"reactant": "CS(=O)CN=C=S.[Cl-]", "reactions_kcal_mol": [{"product": "CS(=O)CCl.N#C[S-]", "reaction_energy": 4, "barrier": 32, "type": "substitution at carbon"}, {"product": "CCl.[O-]SCN=C=S", "reaction_energy": 28, "barrier": 42, "type": "substitution at carbon"}, {"product": "CS[O-].S=C=NCCl", "reaction_energy": 34, "barrier": 43, "type": "substitution at carbon"}]}

{"reactant": "NC(=O)CN=C=S.[Cl-]", "reactions_kcal_mol": [{"product": "N#C[S-].NC(=O)CCl", "reaction_energy": 4, "barrier": 34, "type": "substitution at carbon"}]}

{"reactant": "CCN=C=S.[Cl-]", "reactions_kcal_mol": [{"product": "CCCl.N#C[S-]", "reaction_energy": 0, "barrier": 25, "type": "substitution at carbon"}, {"product": "C=C.Cl.N#C[S-]", "reaction_energy": 21, "barrier": 38, "type": "loss of hydrogen chloride"}]}

{"reactant": "S=C=NCOc1ccccc1.[Cl-]", "reactions_kcal_mol": [{"product": "ClCOc1ccccc1.N#C[S-]", "reaction_energy": 0, "barrier": 22, "type": "substitution at carbon"}, {"product": "S=C=NCCl.[O-]c1ccccc1", "reaction_energy": 21, "barrier": 34, "type": "substitution at carbon"}, {"product": "C=O.Clc1ccccc1.N#C[S-]", "reaction_energy": 9, "barrier": 51, "type": "loss of formaldehyde"}]}

{"reactant": "CC#CCN=C=S.[Cl-]", "reactions_kcal_mol": [{"product": "CC#CCCl.N#C[S-]", "reaction_energy": -2, "barrier": 22, "type": "substitution at carbon"}, {"product": "C=C=C(C)Cl.N#C[S-]", "reaction_energy": -1, "barrier": 28}, {"product": "CCl.[C-]#CCN=C=S", "reaction_energy": 52, "barrier": 61, "type": "substitution at carbon"}]}

{"reactant": "CC(=O)OCN=C=S.[Cl-]", "reactions_kcal_mol": [{"product": "CC(=O)OCCl.N#C[S-]", "reaction_energy": -2, "barrier": 23, "type": "substitution at carbon"}, {"product": "CC(=O)[O-].S=C=NCCl", "reaction_energy": 14, "barrier": 28, "type": "substitution at carbon"}, {"product": "C=O.CC(=O)Cl.N#C[S-]", "reaction_energy": 15, "barrier": 29, "type": "loss of formaldehyde"}]}